Isomers, calculated energies in kcal/mol (gas phase, no zero-point energy; best shapes found; ±0.6 kcal/mol)

O=C(CF)NCCO  0.0
OC1(CF)NCCO1  10.4
N=C(CF)OCCO  18.4
OCC/N=C(/O)CF  19.0
OCCN/C(O)=C\F  30.8